Lowest calculated barriers found (gas phase, electronic energies; reactants and products apart; closed-shell steps only; from a machine-learned potential)

reactant: C#N.COC(=O)CS
product: CO/C(=C/S)OC=N
barrier: 46.9 ± 0.6 kcal/mol
reaction energy: 18.4 ± 0.6 kcal/mol

reactant: C#N.COC(=O)CS
product: COC(=O)CSC=N
barrier: 54.2 ± 0.6 kcal/mol
reaction energy: -11.1 ± 0.6 kcal/mol

reactant: C#N.COC(=O)CS
product: CO.N#CC(=O)CS
barrier: 57.1 ± 0.6 kcal/mol
reaction energy: 16.3 ± 0.6 kcal/mol

reactant: C#N.COC(=O)CS
product: [CH]NSCC(=O)OC
barrier: 61.2 ± 0.6 kcal/mol
reaction energy: 40.8 ± 0.6 kcal/mol

* * *

reactant: C#N.OCS
product: N=COCS
barrier: 54.4 ± 0.4 kcal/mol
reaction energy: -11.1 ± 0.3 kcal/mol

reactant: C#N.OCS
product: N=CSCO
barrier: 54.4 ± 0.3 kcal/mol
reaction energy: -14.2 ± 0.3 kcal/mol

* * *

reactant: C#N.C=CCCS
product: N=CC/C=C/CS
barrier: 34.9 ± 0.5 kcal/mol
reaction energy: -9.7 ± 0.5 kcal/mol

reactant: C#N.C=CCCS
product: C1=NCCCCS1
barrier: 50.3 ± 0.6 kcal/mol
reaction energy: -22.8 ± 0.5 kcal/mol

reactant: C#N.C=CCCS
product: C=CCCSC=N
barrier: 53.6 ± 0.5 kcal/mol
reaction energy: -11.2 ± 0.5 kcal/mol

* * *

reactant: C#N.NCS
product: N=CSCN
barrier: 52.8 ± 0.3 kcal/mol
reaction energy: -13.5 ± 0.3 kcal/mol

reactant: C#N.NCS
product: N=CNCS
barrier: 53.7 ± 0.4 kcal/mol
reaction energy: -16.7 ± 0.3 kcal/mol

* * *

reactant: C#N.CC(=O)OCS
product: CC1(O)N=CSCO1
barrier: 39.0 ± 0.6 kcal/mol
reaction energy: -4.9 ± 0.6 kcal/mol

reactant: C#N.CC(=O)OCS
product: C=C(OC=N)OCS
barrier: 48.4 ± 0.6 kcal/mol
reaction energy: 22.7 ± 0.6 kcal/mol

reactant: C#N.CC(=O)OCS
product: [C-]#[N+]C(C)(O)OCS
barrier: 50.8 ± 0.6 kcal/mol
reaction energy: 21.2 ± 0.6 kcal/mol

reactant: C#N.CC(=O)OCS
product: CC(=O)OCSC=N
barrier: 54.0 ± 0.6 kcal/mol
reaction energy: -8.3 ± 0.6 kcal/mol

* * *

reactant: C#N.FC(F)CS
product: N=CSCC(F)F
barrier: 55.2 ± 0.5 kcal/mol
reaction energy: -11.7 ± 0.5 kcal/mol

reactant: C#N.FC(F)CS
product: F/C=N\C(F)CS
barrier: 84.6 ± 0.5 kcal/mol
reaction energy: -5.6 ± 0.5 kcal/mol

reactant: C#N.FC(F)CS
product: N=CC(S)C(F)F
barrier: 93.2 ± 0.5 kcal/mol
reaction energy: -6.1 ± 0.5 kcal/mol

* * *

reactant: C#N.CS(=O)CS
product: C[S+]([CH-]S)OC=N
barrier: 46.1 ± 0.5 kcal/mol
reaction energy: 12.8 ± 0.5 kcal/mol

reactant: C#N.CS(=O)CS
product: [CH2-][S+](CS)OC=N
barrier: 51.3 ± 0.5 kcal/mol
reaction energy: 15.4 ± 0.5 kcal/mol

* * *

reactant: C#N.N#Cc1ccc(CS)cc1
product: N#C[C@@]12C=C[C@@](CS)(C=C1)N=C2
barrier: 44.6 ± 0.9 kcal/mol
reaction energy: 24.4 ± 0.9 kcal/mol

reactant: C#N.N#Cc1ccc(CS)cc1
product: N#CC1=CC(C=N)/C(=C\S)C=C1
barrier: 48.1 ± 0.8 kcal/mol
reaction energy: 19.0 ± 0.8 kcal/mol

reactant: C#N.N#Cc1ccc(CS)cc1
product: N#C[C@@H]1C=C[C@](C#N)(CS)C=C1
barrier: 58.0 ± 0.9 kcal/mol
reaction energy: 12.5 ± 0.8 kcal/mol

reactant: C#N.N#Cc1ccc(CS)cc1
product: SCC1=CC2N=CN=C=C2C=C1
barrier: 63.2 ± 0.9 kcal/mol
reaction energy: 57.8 ± 0.9 kcal/mol

reactant: C#N.N#Cc1ccc(CS)cc1
product: N#CC1C=C(CS)C=CC1=C=N
barrier: 76.2 ± 0.9 kcal/mol
reaction energy: 30.0 ± 0.8 kcal/mol